Calculated reaction path (gas phase, no zero-point energy; machine-learned potential, ±2 kJ/mol)

COC(O)O/N=N/N → COC=O.NNN=O

15
reactant, positions in Å
C 0.7 1.2 -1.7
O 0.4 -0.2 -1.3
C -0.9 -0.4 -1.0
O -1.1 -1.8 -0.7
O -1.3 0.4 0.1
N -0.6 0.4 1.3
N 0.1 -0.7 1.4
N 0.7 -0.7 2.7
H 1.7 1.2 -2.0
H 0.6 1.8 -0.8
H -0.0 1.5 -2.4
H -1.6 -0.1 -1.7
H -0.5 -2.0 -0.1
H 1.6 -1.2 2.6
H 0.8 0.2 3.1

15
transition state, 95 kJ/mol above the reactant
C 0.6 1.2 -2.2
O 0.5 -0.1 -1.5
C -0.7 -0.4 -1.0
O -0.8 -1.6 -0.5
O -0.8 0.8 0.4
N -0.4 0.4 1.5
N 0.1 -0.7 1.6
N 0.4 -1.2 2.8
H 1.6 1.2 -2.7
H 0.5 2.0 -1.4
H -0.2 1.3 -2.9
H -1.5 0.0 -1.5
H -0.1 -1.4 0.6
H 1.3 -1.5 2.9
H 0.2 -0.4 3.5

15
product, 10 kJ/mol relative to the reactant
C 0.5 0.9 -2.4
O 0.4 -0.3 -1.7
C -0.8 -0.8 -1.4
O -1.0 -1.7 -0.7
O -0.4 1.3 0.7
N 0.0 0.8 1.8
N 0.1 -0.5 1.8
N 0.6 -1.1 3.0
H 1.5 1.0 -2.9
H 0.4 1.7 -1.6
H -0.3 1.0 -3.1
H -1.6 -0.2 -1.9
H -0.2 -1.1 1.1
H 1.5 -0.8 3.1
H 0.0 -0.8 3.8

Bond lengths, start to saddle to product (Å; atoms in order): C3–O5 1.44, 1.86, 2.94; O4–H13 0.96, 1.24, 2.01; N7–H13 2.11, 1.22, 1.02